Computed reactions, easiest found (gas phase, no zero-point energy; products apart; from a machine-learned potential)

{
  "reactant": "O=C=C=C1OCOC(F)P1",
  "reactions_kcal_mol": [
    {
      "product": "F.O=C=C=C1OCOC=P1",
      "barrier": 47.7,
      "reaction_energy": 5.9,
      "error": 0.7,
      "type": "loss of hydrogen fluoride"
    },
    {
      "product": "OC#CC1=PC(F)OCO1",
      "barrier": 56.4,
      "reaction_energy": 15.2,
      "error": 0.7,
      "type": "[1,5] hydrogen shift"
    },
    {
      "product": "O=C=C=C(OCO)/P=C/F",
      "barrier": 56.8,
      "reaction_energy": 7.5,
      "error": 0.7
    },
    {
      "product": "O=CC1=P2=C1OCOC2F",
      "barrier": 57.6,
      "reaction_energy": 13.1,
      "error": 2.1
    },
    {
      "product": "O=C=CC1=PC(F)OCO1",
      "barrier": 58.2,
      "reaction_energy": -18.6,
      "error": 0.7
    },
    {
      "product": "O=C=C=C(OCO)/P=C\\F",
      "barrier": 60.0,
      "reaction_energy": 12.8,
      "error": 0.7
    },
    {
      "product": "O=CC#CPC(F)OC=O",
      "barrier": 60.2,
      "reaction_energy": -5.5,
      "error": 0.7
    },
    {
      "product": "O=C=C=C=PC(F)OCO",
      "barrier": 60.8,
      "reaction_energy": 11.9,
      "error": 0.7
    }
  ]
}

{
  "reactant": "C=C=C=C(Cl)C(N)F",
  "reactions_kcal_mol": [
    {
      "product": "C=C=C=C(Cl)C=N.F",
      "barrier": 41.3,
      "reaction_energy": 11.3,
      "error": 0.6,
      "type": "loss of hydrogen fluoride"
    },
    {
      "product": "C=CC#CCl.N=CF",
      "barrier": 56.9,
      "reaction_energy": 17.4,
      "error": 0.6
    },
    {
      "product": "C#CC#CC(N)F.Cl",
      "barrier": 65.3,
      "reaction_energy": 21.5,
      "error": 0.6,
      "type": "loss of hydrogen chloride"
    },
    {
      "product": "CC#C/C(Cl)=C(/N)F",
      "barrier": 66.2,
      "reaction_energy": -12.1,
      "error": 0.6,
      "type": "[1,5] hydrogen shift"
    },
    {
      "product": "CC#C[C@@]1(Cl)N[C@H]1F",
      "barrier": 72.1,
      "reaction_energy": 8.8,
      "error": 0.6
    },
    {
      "product": "C=C=C=C=C(N)F.Cl",
      "barrier": 74.6,
      "reaction_energy": 28.1,
      "error": 2.1,
      "type": "loss of hydrogen chloride"
    }
  ]
}

{
  "reactant": "Cc1nc(=O)oo1",
  "reactions_kcal_mol": [
    {
      "product": "CC(=O)N1OC1=O",
      "barrier": 40.8,
      "reaction_energy": 7.8,
      "error": 2.2,
      "type": "[3,5] sigmatropic shift"
    },
    {
      "product": "C=C1NC(=O)OO1",
      "barrier": 80.4,
      "reaction_energy": 14.8,
      "error": 0.5,
      "type": "[1,3] hydrogen shift"
    }
  ]
}

{
  "reactant": "C=C(OC(C)(C)N)C(C)O",
  "reactions_kcal_mol": [
    {
      "product": "CC(=O)C(C)O.CC(C)=N",
      "barrier": 29.3,
      "reaction_energy": -1.3,
      "error": 0.7
    },
    {
      "product": "C#CC(C)O.CC(C)(N)O",
      "barrier": 76.1,
      "reaction_energy": 32.5,
      "error": 0.7
    },
    {
      "product": "C=CC(C)O.CCC(N)=O",
      "barrier": 102.6,
      "reaction_energy": -5.2,
      "error": 0.7
    }
  ]
}